Reactions found by calculation (gas phase, electronic energies; ±0.3 kcal/mol)

CC(O)=[C:2]=CC=[CH2:1]>>C/C(O)=[C:2]1\C=C[CH2:1]1
formed C1-C2
energy change -4.2 kcal/mol, activation energy 37.9 kcal/mol

CC(=[C:3]=C[CH:2]=[CH2:1])[OH:4]>>CC([C:3]1=C[CH:2]1[CH3:1])=[O:4]
broken O4-H5; formed C1-H5, C2-C3
energy change 9.3 kcal/mol, activation energy 45.4 kcal/mol

OC(=[C:2]=CC=[CH2:1])[CH3:3]>>OC1=[C:2](/C=C\[CH3:1])[CH2:3]1
broken C3-H4; formed C1-H4, C2-C3
energy change 19.7 kcal/mol, activation energy 61.8 kcal/mol

C=CC=[C:1]=C(O)[CH3:2]>>C=C/C=[CH:1]\C(O)=[CH2:2]
broken C2-H3; formed C1-H3
energy change -14.2 kcal/mol, activation energy 63.3 kcal/mol